Calculated reactions (electronic energies, gas phase; machine-learned potential, ±0.6 kcal/mol)

Reactions of CN/[NH+]=C1\SC1[BH-]1CCOC1=O
→ CNNC(=S)C1BCCOC1=O: activation energy 5.6 kcal/mol


Reactions of CC1(N)CCNCS1
→ CC(=N)CCNCS: activation energy 47.7 kcal/mol
→ C=NCCC(C)(N)S: activation energy 48.0 kcal/mol
→ CC1=CCNCS1.N: activation energy 72.6 kcal/mol  (loss of ammonia)
→ C=CC(C)(N)SCN: activation energy 79.2 kcal/mol
→ C=NCSC(C)(C)N: activation energy 106.8 kcal/mol